Lowest calculated barriers found (gas phase, electronic energies; reactants and products apart; closed-shell steps only)

**C/C(Br)=C/N**

| product | barrier (kcal/mol) | reaction energy (kcal/mol) |
|---|---|---|
| CC(Br)[C]N | 58 ± 1 | 28 ± 1 |
| Br.C=C=CN | 64 ± 1 | 39 ± 1 |
| C=C(Br)C=N.[H][H] | 102 ± 1 | 37 ± 1 |


**C#CC(=N)OC.C=COC(C)Br**

| product | barrier (kcal/mol) | reaction energy (kcal/mol) |
|---|---|---|
| COC1=C=CC[C@@H](O[C@H](C)Br)N1 | 29 ± 1 | -11 ± 1 |
| C=COC(C)(Br)C=C=C(N)OC | 59 ± 1 | -13 ± 1 |
| C=C=C(N/C=C\OC(C)Br)OC | 75 ± 2 | -9 ± 1 |


**CCC(=O)C(OC)C(C)(C)C**

| product | barrier (kcal/mol) | reaction energy (kcal/mol) |
|---|---|---|
| C/C=C(\O)C(OC)C(C)(C)C | 73 ± 1 | 7 ± 1 |
| C=C(C)C.CCC(=O)COC | 98 ± 1 | 25 ± 1 |
| CCC(=O)C(O)C(C)(C)CC | 112 ± 2 | -10 ± 1 |


**C=CCC(C=C)N=O**

| product | barrier (kcal/mol) | reaction energy (kcal/mol) |
|---|---|---|
| C=C/C=N/OCC=C | 39 ± 1 | -10 ± 1 |
| C=CC/C(C=C)=[NH+]/[O-] | 44 ± 1 | -11 ± 1 |
| C=CC1=NOC(C)C1 | 47 ± 1 | -37 ± 1 |
| C=CCC1=NOCC1 | 55 ± 1 | -30 ± 1 |
| C=CC/C(C=C)=N\O | 63 ± 1 | -21 ± 1 |


**C#CC(=O)F.C#CNSCS**

| product | barrier (kcal/mol) | reaction energy (kcal/mol) |
|---|---|---|
| C#CC(O)(F)C=C=NSCS | 26 ± 1 | -20 ± 1 |
| C#CNSCS/C=C\C(=O)F | 50 ± 1 | -46 ± 1 |


**C=C1NC1SC.C[C@@H]1C2=C(O)[C@H]21**

| product | barrier (kcal/mol) | reaction energy (kcal/mol) |
|---|---|---|
| CS[C@@H]1N[C@@]1(C)[C@]1(O)C2=C(C)[C@@H]21 | 23 ± 1 | -36 ± 1 |
| CS[C@@H]1N[C@@H]1C[C@]1(O)C2=C(C)[C@@H]21 | 25 ± 1 | -36 ± 1 |